Easiest reactions found, calculated (gas phase, no zero-point energy; products apart; ±0.02 eV)

C=C(C)SC(Br)CO
* Br.C=C(C)S/C=C/O, ΔE = 0.74 eV, Ea = 1.83 eV
* CC1(C)OCC(Br)S1, ΔE = -0.60 eV, Ea = 2.40 eV
* C[C@H]1COC[C@H](Br)S1, ΔE = -0.46 eV, Ea = 2.99 eV
* C[C@H]1COC[C@@H](Br)S1, ΔE = -0.44 eV, Ea = 3.00 eV
* C=C(C)SC(=C)Br.O, ΔE = 0.58 eV, Ea = 3.02 eV
* Br.C=O.[CH]SC(=C)C, ΔE = 3.71 eV, Ea = 3.16 eV